Calculated reaction energies (gas phase, no zero-point energy; products apart; from a machine-learned potential, ±0.5 kcal/mol)

# O=C([SiH3])OC(=O)Cl
* O=C([SiH3])Cl.O=C=O, ΔE -19.4 kcal/mol  (loss of carbon dioxide)
* O=C(Cl)O[SiH3].[C-]#[O+], ΔE -26.9 kcal/mol  (loss of carbon monoxide)
* O=C(O)Cl.O=C=[SiH2], ΔE 23.4 kcal/mol